Lowest calculated barriers found (electronic energies, gas phase; relative to separate molecules; machine-learned potential, ±3 kJ/mol)

reaction, barrier, reaction energy (kJ/mol)
C=CC(F)F.c1ccncc1 -> FC(F)[C@@H]1C[C@@H]2C=C[C@H]1N=C2 | 122 | -33
C=CC(F)F.c1ccncc1 -> FC(F)[C@@H]1C[C@@H]2C=C[C@H]1C=N2 | 122 | -33
C=CC(F)F.c1ccncc1 -> FC(F)/C=C/C1C=CCC=N1 | 241 | 37
C=CC(F)F.c1ccncc1 -> FC(F)=CCC1C=CN=CC1 | 245 | 49
C=CC(F)F.c1ccncc1 -> FC(F)=CCC1C=CC=NC1 | 247 | 52
C=CC(F)F.c1ccncc1 -> C=C(C(F)F)C1C=CCN=C1 | 251 | 44
C=CC(F)F.c1ccncc1 -> FC(F)/C=C/C1C=CNC=C1 | 293 | 19
C=CC(F)F.c1ccncc1 -> C=CC(F)(F)C1C=CCN=C1 | 309 | 29